Lowest calculated barriers found (gas phase, no zero-point energy; products apart; closed-shell steps only)

{
 "reactant": "CC[C@@](N)(CS)[C@H](C)CCl",
 "reactions_kcal_mol": [
  {
   "product": "C=C(C)C(N)(CC)CS.Cl",
   "reaction_energy": 17.0,
   "barrier": 60.3,
   "error": 0.7,
   "type": "loss of hydrogen chloride"
  },
  {
   "product": "CC/C(CS)=C(\\C)CCl.N",
   "reaction_energy": 11.4,
   "barrier": 72.5,
   "error": 0.7,
   "type": "loss of ammonia"
  },
  {
   "product": "C=S.CC[C@H](N)[C@H](C)CCl",
   "reaction_energy": 25.4,
   "barrier": 73.0,
   "error": 0.7
  },
  {
   "product": "C[CH-][C@@]([NH3+])(CS)[C@H](C)CCl",
   "reaction_energy": 73.6,
   "barrier": 75.6,
   "error": 0.7,
   "type": "[1,3] hydrogen shift"
  },
  {
   "product": "CC[C@@]1(N)C[C@]1(C)CCl.S",
   "reaction_energy": 21.5,
   "barrier": 88.5,
   "error": 2.1,
   "type": "loss of hydrogen sulfide"
  },
  {
   "product": "CCC(=N)C(C)CCl.CS",
   "reaction_energy": 13.4,
   "barrier": 95.1,
   "error": 0.7,
   "type": "loss of methanethiol"
  },
  {
   "product": "CCC(=N)CS.CCCCl",
   "reaction_energy": 12.2,
   "barrier": 97.4,
   "error": 0.7
  },
  {
   "product": "CC.CC(CCl)C(=N)CS",
   "reaction_energy": 11.8,
   "barrier": 101.0,
   "error": 0.7,
   "type": "loss of ethane"
  }
 ]
}


{
 "reactant": "CN1CC[C@@H]2S[C@@H]21",
 "reactions_kcal_mol": [
  {
   "product": "CN1CCC(=S)C1",
   "reaction_energy": 4.5,
   "barrier": 42.8,
   "error": 0.5
  },
  {
   "product": "CN1C=C(S)CC1",
   "reaction_energy": 4.6,
   "barrier": 47.1,
   "error": 0.5
  },
  {
   "product": "CN1CC=CC1S",
   "reaction_energy": 8.6,
   "barrier": 63.5,
   "error": 0.5
  },
  {
   "product": "CN1CCC=C1S",
   "reaction_energy": 5.5,
   "barrier": 68.5,
   "error": 2.1
  },
  {
   "product": "CN1CCC1C=S",
   "reaction_energy": 26.8,
   "barrier": 70.8,
   "error": 0.6
  }
 ]
}